Isomers, calculated energies in kJ/mol (gas phase, no zero-point energy; best shapes found)

isomer,energy
C=C(Cl)C(=O)S,0
C=C(Cl)C(O)=S,12 ± 2
CC1(Cl)SC1=O,28 ± 2
O=C=C(Cl)CS,70 ± 2

isomer,energy
SCSCc1ccncc1,0
C1=CC2(CC=N1)CSCS2,65 ± 3
C1=C[C@H]2CSCS[C@@H]2C=N1,69 ± 3
SCSC=C1C=CNC=C1,76 ± 3

isomer,energy
N#CSCc1ccccn1,0
C=C1N=CCC=C1N=C=S,87 ± 3
N#CSCC1=C=CCC=N1,316 ± 3
N#CSCC1=NCCC#C1,360 ± 3

isomer,energy
C[C@H]1OC[C@@H]2N[C][C@@]1(N)N2,0
CC1OCC=[NH+]C([NH-])=C1N,51 ± 9
CC1OCC2NC(=C1N)N2,117 ± 3

isomer,energy
CC1(C)CSC[Si](C)(C)O1,0
CC(=O)CSC[Si](C)(C)C,130 ± 3
C=C(O)CSC[Si](C)(C)C,172 ± 3

isomer,energy
C=C(C)C1=CC1C(=C)CC,0
C=C(C)C1=CC1C1CCC1,29 ± 2
CC(C)=C1C=C1C1CCC1,52 ± 2
CC(CC1CCC1)=C1C=C1,78 ± 2

isomer,energy
CSc1cc[n+]([O-])o1,0
CSC1=CC1[N+](=O)[O-],138 ± 2
CSC1=CC1ON=O,152 ± 2
CSC1(ON=O)C=C1,177 ± 2
CS(=O)C1=CC1N=O,215 ± 2

isomer,energy
CC1CSC[Si](C)(C)C1,0
C[Si](C)(C)C1CCSC1,6 ± 3
C=CCS[Si](C)(C)CC,27 ± 3
C[C@H]1CS[C@@H]1[Si](C)(C)C,63 ± 3
C=CCSC[Si](C)(C)C,78 ± 3

isomer,energy
CS(=O)(=O)C1C=C1N=O,0
C#CC(ON=O)S(C)=O,7 ± 3
CS(=O)C1C=C1[N+](=O)[O-],103 ± 3
CS(=O)C1C2=[N+]([O-])OC21,240 ± 3

isomer,energy
CCC(=C=S)C=N,0
N=CC1(C=S)CC1,28 ± 2
CCC1=CNC1=S,50 ± 2
CCc1[c-][sH+]nc1,189 ± 2